Substituent effects on [R]c1cccc([O-])c1 ([1,5] hydrogen shift), calculated (gas phase, no zero-point energy; closed-shell steps only; lowest routes found)

R = 2-hydroxyethyl: [O-]c1cccc(CCO)c1 → OCCc1[c-]ccc(O)c1

barrier, kJ/mol
[O-]c1cccc(CO)c1 → OCc1[c-]ccc(O)c1: 606 ± 9
Cc1cccc([O-])c1 → Cc1[c-]ccc(O)c1: 623 ± 9
CC(=O)Oc1cccc([O-])c1 → CC(=O)Oc1[c-]ccc(O)c1: 626 ± 9
[O-]c1cccc(-c2ccncc2)c1 → Oc1cc[c-]c(-c2ccncc2)c1: 624 ± 9
[O-]c1cccc(-c2cccs2)c1 → Oc1cc[c-]c(-c2cccs2)c1: 617 ± 9
[O-]c1cccc(CCl)c1 → Oc1cc[c-]c(CCl)c1: 622 ± 9
CP(C)c1cccc([O-])c1 → CP(C)c1[c-]ccc(O)c1: 609 ± 9
CC(=O)Cc1cccc([O-])c1 → CC(=O)Cc1[c-]ccc(O)c1: 622 ± 9
C=Cc1cccc([O-])c1 → C=Cc1[c-]ccc(O)c1: 619 ± 9
CC(C)c1cccc([O-])c1 → CC(C)c1[c-]ccc(O)c1: 618 ± 9
C[Si](C)(C)c1cccc([O-])c1 → C[Si](C)(C)c1[c-]ccc(O)c1: 611 ± 9
[O-]c1cccc(C(F)(F)F)c1 → Oc1cc[c-]c(C(F)(F)F)c1: 624 ± 9
C#Cc1cccc([O-])c1 → C#Cc1[c-]ccc(O)c1: 628 ± 9
[O-]c1cccc(CCO)c1 → OCCc1[c-]ccc(O)c1: 637 ± 9
[O-]c1cccc(C(F)F)c1 → Oc1cc[c-]c(C(F)F)c1: 629 ± 9
CC(=O)c1cccc([O-])c1 → CC(=O)c1[c-]ccc(O)c1: 619 ± 9
[O-]c1cccc(-c2ccco2)c1 → Oc1cc[c-]c(-c2ccco2)c1: 619 ± 9
C=C(C)c1cccc([O-])c1 → C=C(C)c1[c-]ccc(O)c1: 626 ± 9